Calculated start, saddle point and product (electronic energies, gas phase; machine-learned potential, ±0.03 eV)

N/C=C1/CCOSC(O)C1=O → N=CC1=C(O)C(O)SOCC1 ([1,5] hydrogen shift)

Start (Å)
N 0.7 -0.4 2.7
C 0.9 0.4 1.7
C 0.5 0.2 0.4
C 0.6 1.2 -0.6
C -0.8 1.9 -0.9
O -1.8 0.9 -0.9
S -1.6 -0.3 -2.1
C -0.4 -1.4 -1.4
O -0.8 -2.7 -1.6
C -0.1 -1.1 0.1
O -0.4 -2.0 0.9
H 0.3 -1.3 2.6
H 1.1 -0.2 3.6
H 1.3 1.4 2.0
H 1.0 0.8 -1.6
H 1.3 2.0 -0.3
H -1.1 2.5 -0.1
H -0.8 2.4 -1.8
H 0.5 -1.3 -2.0
H -1.0 -3.0 -0.7

Saddle point (Å), 0.53 eV above the start
N 0.6 -0.5 2.7
C 0.8 0.4 1.8
C 0.6 0.2 0.4
C 0.6 1.3 -0.6
C -0.7 1.9 -0.9
O -1.8 0.9 -0.8
S -1.7 -0.3 -2.0
C -0.3 -1.4 -1.3
O -0.7 -2.7 -1.5
C 0.0 -1.0 0.1
O -0.2 -2.0 1.0
H 0.1 -1.5 2.0
H 0.8 -0.3 3.6
H 1.2 1.4 2.1
H 1.0 0.8 -1.6
H 1.3 2.0 -0.3
H -1.0 2.6 -0.1
H -0.8 2.4 -1.8
H 0.5 -1.3 -2.0
H -1.1 -3.0 -0.6

Product (Å), 0.46 eV from the start
N 0.6 -0.4 2.7
C 0.8 0.5 1.8
C 0.6 0.2 0.4
C 0.7 1.2 -0.6
C -0.7 1.9 -0.9
O -1.8 0.9 -0.8
S -1.7 -0.3 -1.9
C -0.3 -1.4 -1.3
O -0.7 -2.7 -1.5
C 0.0 -1.0 0.1
O -0.2 -2.0 1.0
H -0.0 -1.6 1.9
H 0.9 -0.1 3.7
H 1.2 1.4 2.0
H 1.0 0.8 -1.6
H 1.4 2.0 -0.3
H -1.0 2.6 -0.1
H -0.8 2.4 -1.8
H 0.5 -1.2 -2.0
H -1.2 -3.0 -0.7

Changing bonds at start, saddle and product (Å; atoms numbered as listed): N1–H12 1.01, 1.32, 1.64; O11–H12 1.93, 1.15, 1.01